Calculated start, saddle point and product (gas phase, no zero-point energy; ±2 kJ/mol)

CC(C)N1C=CCC1 → C1=NCCC1.C=CC (loss of propene)

Reactant (Å):
C 0.23 1.55 -0.43
N 0.25 0.09 -0.48
C 1.27 -0.30 0.40
C 2.11 0.70 0.70
C 1.67 1.93 -0.05
C -1.05 -0.58 -0.40
C -0.93 -2.02 -0.88
C -1.68 -0.52 0.99
H -0.45 1.89 0.36
H -0.10 1.97 -1.38
H 1.35 -1.34 0.70
H 3.02 0.60 1.27
H 1.72 2.85 0.52
H 2.28 2.06 -0.95
H -1.69 -0.04 -1.10
H -1.92 -2.48 -0.95
H -0.34 -2.62 -0.19
H -0.45 -2.06 -1.86
H -1.08 -1.08 1.70
H -1.77 0.50 1.35
H -2.68 -0.96 0.97

Transition state (Å), 244 kJ/mol above it:
C 1.01 0.34 -1.19
N 1.19 -0.76 -0.22
C 1.52 -0.18 0.92
C 1.12 1.16 1.02
C 0.98 1.67 -0.40
C -0.89 -1.21 0.34
C -1.38 -1.61 -1.02
C -1.34 -0.04 0.99
H 0.11 0.18 -1.78
H 1.85 0.31 -1.88
H 1.78 -0.80 1.77
H 1.38 1.81 1.85
H 0.05 2.23 -0.55
H 1.80 2.32 -0.67
H -0.52 -2.02 0.95
H -1.75 -0.76 -1.58
H -0.61 -2.11 -1.59
H -2.22 -2.31 -0.90
H -1.57 -0.12 2.05
H -2.04 0.58 0.44
H -0.25 0.70 1.17

Product (Å), at +49 kJ/mol:
C 1.15 0.55 -1.30
N 1.59 -0.60 -0.50
C 1.68 -0.22 0.72
C 1.34 1.22 1.00
C 1.33 1.80 -0.42
C -1.60 -1.39 0.57
C -1.57 -1.90 -0.84
C -2.15 -0.24 0.95
H 0.10 0.38 -1.56
H 1.72 0.59 -2.23
H 1.95 -0.93 1.49
H 2.05 1.70 1.67
H 0.54 2.53 -0.58
H 2.28 2.27 -0.63
H -1.13 -2.02 1.32
H -2.02 -1.18 -1.52
H -0.54 -2.08 -1.15
H -2.11 -2.84 -0.92
H -2.14 0.08 1.98
H -2.62 0.42 0.23
H 0.35 1.27 1.47

Changing bonds at start, saddle and product (Å; atoms numbered as listed): N2–C6 1.46, 2.21, 3.46; C8–H21 1.09, 1.34, 2.96; C4–H21 5.07, 1.46, 1.09